Computed reactions and their energies (gas phase, no zero-point energy; products apart; closed-shell steps only; ±4 kJ/mol)

c1ccc(Cc2ccc([CH2:1][CH2:2][OH:3])[nH]2)cc1>>[CH2:2]=[O:3].c1ccc(Cc2ccc([CH3:1])[nH]2)cc1
broken C1-C2, O3-H4; formed C1-H4
ΔE 84 kJ/mol

Clc1cc[c:1](-c2ccncc2)[nH:2]1>>ClC1=[N:2][CH:1](c2ccncc2)C=C1
broken N2-H3; formed C1-H3
ΔE 65 kJ/mol

Cl[c:2]1ccc(-c2ccncc2)[nH:1]1>>Cl[CH:2]1C=CC(c2ccncc2)=[N:1]1
broken N1-H3; formed C2-H3
ΔE 62 kJ/mol

Clc1ccc(-c2ccnc[cH:2]2)[nH:1]1>>ClC1=[N:1]/C(=C2/C=CN=C[CH2:2]2)C=C1
broken N1-H3; formed C2-H3
ΔE 134 kJ/mol